[R]C=C=C with cyclopentadiene (addition): calculated barriers against R (gas phase, electronic energies; relative to separate molecules; lowest routes found; ±0.4 kcal/mol)

R = methyl: C1=CCC=C1.C=C=CC → C=C(CC)C1C=CC=C1

| R | barrier (kcal/mol) | reaction energy (kcal/mol) |
|---|---|---|
| formyl | 31.1 | -32.4 |
| H | 31.4 | -37.2 |
| methyl | 31.8 | -35.2 |
| hydroxy | 34.6 | -35.7 |
| methoxy | 36.8 | -34.1 |